Computed reactions, easiest found (gas phase, electronic energies; reactants and products apart; closed-shell steps only; from a machine-learned potential)

reactant: C=C1CC1(OC)OCC
product: CC=O.COC1=C(C)C1
barrier: 58.2 ± 0.5 kcal/mol
reaction energy: 18.3 ± 0.4 kcal/mol

reactant: C=C1CC1(OC)OCC
product: C=O.CCOC1=C(C)C1
barrier: 59.0 ± 0.4 kcal/mol
reaction energy: 23.5 ± 0.4 kcal/mol

reactant: C=C1CC1(OC)OCC
product: C=C1C=C1OCC.CO
barrier: 70.8 ± 0.4 kcal/mol
reaction energy: 32.8 ± 0.4 kcal/mol

reactant: C=C1CC1(OC)OCC
product: C=C/C=C(/OC)OCC
barrier: 76.5 ± 0.4 kcal/mol
reaction energy: -25.6 ± 0.4 kcal/mol

reactant: C=C1CC1(OC)OCC
product: C#CC(C)(OC)OCC
barrier: 80.3 ± 2.0 kcal/mol
reaction energy: -6.8 ± 0.4 kcal/mol

reactant: C=C(N)OC(F)(CC)CON
product: C/C=C(\F)CON.CC(N)=O
barrier: 47.7 ± 0.8 kcal/mol
reaction energy: -3.0 ± 0.8 kcal/mol

reactant: C=C(N)OC(F)(CC)CON
product: CC(N)=O.CC/C(F)=C/ON
barrier: 48.0 ± 0.8 kcal/mol
reaction energy: -2.1 ± 0.8 kcal/mol

reactant: C=C(N)OC(F)(CC)CON
product: CCC(F)(CON)OC(C)=N
barrier: 62.8 ± 0.8 kcal/mol
reaction energy: -9.4 ± 0.8 kcal/mol

reactant: C=C(N)OC(F)(CC)CON
product: C=C=N.CCC(O)(F)CON
barrier: 66.0 ± 0.8 kcal/mol
reaction energy: 19.5 ± 0.8 kcal/mol

reactant: C=C(N)OC(F)(CC)CON
product: C=C(N)O.CC/C(F)=C\ON
barrier: 71.9 ± 0.8 kcal/mol
reaction energy: 22.5 ± 0.8 kcal/mol

reactant: C=C(N)OC(F)(CC)CON
product: C[C@@]1(N)CC[C@](F)(CON)O1
barrier: 87.1 ± 0.8 kcal/mol
reaction energy: -20.4 ± 0.8 kcal/mol

reactant: CO[Si@@H]1CC[C@@H](C)S1
product: C=CCC[SiH](S)OC
barrier: 66.8 ± 0.6 kcal/mol
reaction energy: 18.5 ± 0.6 kcal/mol

reactant: CO[Si@@H]1CC[C@@H](C)S1
product: C/C=C/C[SiH](S)OC
barrier: 69.3 ± 0.6 kcal/mol
reaction energy: 15.2 ± 0.6 kcal/mol

reactant: CO[Si@@H]1CC[C@@H](C)S1
product: CO[SiH2]CCC(C)=S
barrier: 71.6 ± 0.6 kcal/mol
reaction energy: 39.6 ± 0.6 kcal/mol

reactant: CO[Si@@H]1CC[C@@H](C)S1
product: CCCC[Si](=S)OC
barrier: 72.6 ± 0.6 kcal/mol
reaction energy: 4.1 ± 0.6 kcal/mol

reactant: CO[Si@@H]1CC[C@@H](C)S1
product: C.CC1CC[Si](=O)S1
barrier: 85.5 ± 0.6 kcal/mol
reaction energy: 11.7 ± 0.6 kcal/mol

reactant: CO[Si@@H]1CC[C@@H](C)S1
product: CO[SiH](C)CCC=S
barrier: 85.8 ± 0.6 kcal/mol
reaction energy: 33.8 ± 0.6 kcal/mol

reactant: CO[Si@@H]1CC[C@@H](C)S1
product: C.C=CC(C)S[SiH]=O
barrier: 97.3 ± 0.6 kcal/mol
reaction energy: 41.2 ± 0.6 kcal/mol

reactant: C=NOC1(C)NOC=C1N
product: C=NO[C@@]1(C)N[C@]1(N)C=O
barrier: 27.5 ± 2.1 kcal/mol
reaction energy: -24.2 ± 0.7 kcal/mol

reactant: C=NOC1(C)NOC=C1N
product: C=NO.Cc1nocc1N
barrier: 29.4 ± 0.7 kcal/mol
reaction energy: -13.1 ± 0.7 kcal/mol

reactant: C=NOC1(C)NOC=C1N
product: CC1=C(N)C(CN=O)ON1
barrier: 31.1 ± 0.8 kcal/mol
reaction energy: 8.8 ± 0.7 kcal/mol

reactant: C=NOC1(C)NOC=C1N
product: C=C1NOC=C1N.CN=O
barrier: 50.1 ± 0.7 kcal/mol
reaction energy: 29.2 ± 0.7 kcal/mol

reactant: C=NOC1(C)NOC=C1N
product: CN1O[C@@]2(C)NO[C@@H]1C2=N
barrier: 51.8 ± 0.7 kcal/mol
reaction energy: 4.0 ± 0.7 kcal/mol

reactant: C=NOC1(C)NOC=C1N
product: C=NO[C@@]1(C)N2OC[C@@]21N
barrier: 75.4 ± 0.7 kcal/mol
reaction energy: 28.4 ± 0.7 kcal/mol

reactant: C[C@@H](N)[C@@H](N)OC=O
product: CC(N)C=N.O=CO
barrier: 22.6 ± 0.6 kcal/mol
reaction energy: 17.3 ± 0.6 kcal/mol

reactant: C[C@@H](N)[C@@H](N)OC=O
product: C[C@@H](N)[C@H]1N[C@H](O)O1
barrier: 65.6 ± 0.6 kcal/mol
reaction energy: 24.5 ± 0.6 kcal/mol

reactant: C=N/C(=C\CCC)CO
product: CCCC1CN=C1CO
barrier: 41.2 ± 0.6 kcal/mol
reaction energy: -0.3 ± 0.6 kcal/mol

reactant: C=N/C(=C\CCC)CO
product: C=O.CCCC=C=NC
barrier: 57.6 ± 0.7 kcal/mol
reaction energy: 25.8 ± 0.6 kcal/mol

reactant: C=N/C(=C\CCC)CO
product: C=N[C]CCCC.C=O
barrier: 58.6 ± 0.7 kcal/mol
reaction energy: 46.2 ± 0.6 kcal/mol

reactant: C=N/C(=C\CCC)CO
product: C=NC1(CCCC)CO1
barrier: 61.5 ± 0.7 kcal/mol
reaction energy: 6.5 ± 0.6 kcal/mol

reactant: C=N/C(=C\CCC)CO
product: OCC1=NCCCCC1
barrier: 67.8 ± 0.6 kcal/mol
reaction energy: -24.3 ± 0.6 kcal/mol

reactant: C=N/C(=C\CCC)CO
product: CCC1CN=C(CO)C1
barrier: 71.2 ± 0.6 kcal/mol
reaction energy: -25.8 ± 0.6 kcal/mol

reactant: C#CCCO.C[SiH](O)CO
product: C[Si](O)(/C=C\CCO)CO
barrier: 46.7 ± 0.7 kcal/mol
reaction energy: -44.1 ± 0.7 kcal/mol

reactant: C#CCCO.C[SiH](O)CO
product: C=C(CCO)OC[SiH](C)O
barrier: 48.0 ± 0.7 kcal/mol
reaction energy: -32.9 ± 0.7 kcal/mol

reactant: C#CCCO.C[SiH](O)CO
product: C[SiH](O)CO/C=C/CCO
barrier: 48.9 ± 0.7 kcal/mol
reaction energy: -30.2 ± 0.7 kcal/mol

reactant: C#CCCO.C[SiH](O)CO
product: C=C(CCO)O[SiH](C)CO
barrier: 53.2 ± 0.7 kcal/mol
reaction energy: -29.0 ± 0.7 kcal/mol

reactant: C#CCCO.C[SiH](O)CO
product: C[SiH](CO)O/C=C/CCO
barrier: 60.2 ± 0.7 kcal/mol
reaction energy: -24.7 ± 0.7 kcal/mol

reactant: C=CB(N=C)C(C)(C)CCl
product: C=C(C)C.C=CB(Cl)N=C
barrier: 35.3 ± 0.7 kcal/mol
reaction energy: -3.2 ± 0.7 kcal/mol

reactant: C=CB(N=C)C(C)(C)CCl
product: C#[N+][BH-](C=C)C(C)(C)CCl
barrier: 47.1 ± 0.7 kcal/mol
reaction energy: 25.4 ± 0.7 kcal/mol

reactant: C=CB(N=C)C(C)(C)CCl
product: C=CB(CC(C)(C)Cl)N=C
barrier: 50.0 ± 0.7 kcal/mol
reaction energy: -5.1 ± 0.7 kcal/mol

reactant: C=CB(N=C)C(C)(C)CCl
product: C=CB1NCCC1(C)CCl
barrier: 88.0 ± 0.7 kcal/mol
reaction energy: -25.8 ± 0.7 kcal/mol

reactant: CC1=C(Cl)C(N)/C(=C/Br)N1
product: C/C(N/C=C\Br)=C(\Cl)C=N
barrier: 57.2 ± 0.7 kcal/mol
reaction energy: 15.4 ± 0.7 kcal/mol

reactant: CC1=C(Cl)C(N)/C(=C/Br)N1
product: CC1=CC(N)(Cl)/C(=C/Br)N1
barrier: 66.6 ± 0.7 kcal/mol
reaction energy: -2.5 ± 0.7 kcal/mol

reactant: CC1=C(Cl)C(N)/C(=C/Br)N1
product: C=c1[nH]/c(=C\Br)cc1Cl.N
barrier: 73.8 ± 0.7 kcal/mol
reaction energy: 8.8 ± 0.7 kcal/mol

reactant: CC1=C(Cl)C(N)/C(=C/Br)N1
product: CC1=[NH+][C-]2[C@@H](Br)[C@]1(Cl)[C@H]2N
barrier: 80.7 ± 0.7 kcal/mol
reaction energy: 69.2 ± 0.7 kcal/mol

reactant: C=CSCCC.S=C=NC=S
product: CCCSC1CSC=NC1=S
barrier: 22.4 ± 0.8 kcal/mol
reaction energy: -29.0 ± 0.8 kcal/mol

reactant: C=CSCCC.S=C=NC=S
product: CCCSC1CC(=S)N=CS1
barrier: 26.4 ± 0.8 kcal/mol
reaction energy: -27.9 ± 0.8 kcal/mol

reactant: C=CSCCC.S=C=NC=S
product: C=C(SCCC)C(=S)/N=C\S
barrier: 36.5 ± 0.8 kcal/mol
reaction energy: -11.7 ± 0.8 kcal/mol

reactant: C=CSCCC.S=C=NC=S
product: CCCS/C=C\S/C=N\C=S
barrier: 37.7 ± 0.8 kcal/mol
reaction energy: -5.7 ± 0.8 kcal/mol

reactant: C=CSCCC.S=C=NC=S
product: C=C(S/C=N\C=S)SCCC
barrier: 45.7 ± 0.8 kcal/mol
reaction energy: -5.2 ± 0.8 kcal/mol

reactant: C=CSCCC.S=C=NC=S
product: C=CSC(CC)C(=S)/N=C\S
barrier: 48.7 ± 0.8 kcal/mol
reaction energy: -9.5 ± 0.8 kcal/mol

reactant: C=CSCCC.S=C=NC=S
product: C=CSCCCC(=S)/N=C\S
barrier: 52.7 ± 0.8 kcal/mol
reaction energy: -10.2 ± 0.8 kcal/mol

reactant: C/C(S)=C/O.C/C=N/C=N
product: CC(=S)[C@@H](O)[C@@H](C)NC=N
barrier: 12.9 ± 0.7 kcal/mol
reaction energy: -29.0 ± 0.7 kcal/mol

reactant: C/C(S)=C/O.C/C=N/C=N
product: C/C(=C/O)SC(C)NC=N
barrier: 29.5 ± 0.7 kcal/mol
reaction energy: -22.8 ± 0.7 kcal/mol

reactant: C/C(S)=C/O.C/C=N/C=N
product: C=CN(C=N)[C@@H](O)[C@@H](C)S
barrier: 38.9 ± 0.7 kcal/mol
reaction energy: -19.3 ± 0.7 kcal/mol

reactant: C/C(S)=C/O.C/C=N/C=N
product: CCN(C=N)C(C)(S)C=O
barrier: 41.3 ± 0.7 kcal/mol
reaction energy: -19.9 ± 0.7 kcal/mol

reactant: C/C(S)=C/O.C/C=N/C=N
product: C[C@@H](N=C=N)[C@@](C)(S)CO
barrier: 44.4 ± 0.7 kcal/mol
reaction energy: -22.1 ± 0.7 kcal/mol

reactant: C/C(S)=C/O.C/C=N/C=N
product: C[C@@H]1N=CN[C@@](C)(S)[C@H]1O
barrier: 49.4 ± 0.7 kcal/mol
reaction energy: -34.6 ± 0.7 kcal/mol

reactant: C=CC1=NCCS1
product: C1=C2SCCN2C1
barrier: 54.1 ± 0.5 kcal/mol
reaction energy: 31.9 ± 0.5 kcal/mol

reactant: C=CC1=NCCS1
product: C=C=C1NCCS1
barrier: 73.8 ± 0.5 kcal/mol
reaction energy: 28.0 ± 0.5 kcal/mol

reactant: C=CC1=NCCS1
product: C=CC(=S)/N=C\C
barrier: 75.4 ± 0.5 kcal/mol
reaction energy: 15.7 ± 0.5 kcal/mol

reactant: C=CC1=NCCS1
product: C=C=C=NCCS
barrier: 77.2 ± 0.5 kcal/mol
reaction energy: 49.2 ± 0.5 kcal/mol

reactant: C=CC1=NCCS1
product: C/C=C1\N=CCS1
barrier: 86.1 ± 0.5 kcal/mol
reaction energy: 0.8 ± 0.5 kcal/mol

reactant: C=CC1=NCCS1
product: CC=C=NCC=S
barrier: 87.3 ± 0.5 kcal/mol
reaction energy: 36.2 ± 0.5 kcal/mol

reactant: C=CC1=NCCS1
product: C/C=C1/N=CCS1
barrier: 88.0 ± 0.5 kcal/mol
reaction energy: -0.1 ± 0.5 kcal/mol